Computed barriers and reaction energies (electronic energies, gas phase; products apart, ions in contact; closed-shell steps only; from a machine-learned potential)

reactant: CC(=O)OC(=O)C=S([O-])([CH3:1])=[O:2]
product: CC(=O)OC(=O)C=S([O-])(=[CH2:1])[OH:2]
bonds: broken C1–H3; formed O2–H3
barrier: 61.1 ± 0.8 kcal/mol
reaction energy: 41.1 ± 0.8 kcal/mol

reactant: CC(=O)[O:4][C:2](=O)[CH:1]=[S:3](C)(=O)[O-]
product: CC(=O)[O:4]/[CH:1]=[C:2](\[O-])[S:3](C)(=O)=O
bonds: broken C1–S3, C2–O4; formed C1–O4, C2–S3
barrier: 63.6 ± 0.8 kcal/mol
reaction energy: 19.1 ± 0.8 kcal/mol

reactant: CS(=O)([O-])=CC(=O)[O:3][C:2](=O)[CH3:1]
product: CS(=O)([O-])=CC(=O)[OH:3].O=[C:2]=[CH2:1]
bonds: broken C1–H4, C2–O3; formed O3–H4
barrier: 71.7 ± 0.8 kcal/mol
reaction energy: 29.3 ± 0.8 kcal/mol

reactant: CC[N:1]1C=NN(C)[CH:2]1C
product: CC/[N:1]=C/[N-]/[N+](C)=[CH:2]\C
bonds: broken N1–C2
barrier: 34.9 ± 0.7 kcal/mol
reaction energy: 26.3 ± 0.7 kcal/mol

reactant: CCN1[CH:1]=NN(C)[CH:2]1C
product: CCN1[CH2:1]N=[N+](C)[C-:2]1C
bonds: broken C2–H3; formed C1–H3
barrier: 61.2 ± 0.6 kcal/mol
reaction energy: 26.1 ± 0.6 kcal/mol

reactant: CCN1C(C)N(C)[N:2]=[CH:1]1
product: CCN1C(C)N(C)[NH:2][C:1]1
bonds: broken C1–H3; formed N2–H3
barrier: 64.2 ± 0.6 kcal/mol
reaction energy: 26.8 ± 0.6 kcal/mol

reactant: CC1N(C)[N:4]=C[N:3]1[CH2:2][CH3:1]
product: CC1N(C)[NH:4]C=[N:3]1.[CH2:1]=[CH2:2]
bonds: broken C1–H5, C2–N3; formed N4–H5
barrier: 66.4 ± 0.7 kcal/mol
reaction energy: 27.2 ± 0.6 kcal/mol

reactant: COC(OCCC(C)=O)([CH3:1])[O-:2]
product: COC(OCCC(C)=O)([CH2-:1])[OH:2]
bonds: broken C1–H3; formed O2–H3
barrier: 57.2 ± 0.5 kcal/mol
reaction energy: 42.4 ± 0.4 kcal/mol

reactant: CC(=O)C[CH2:3][O:2][C:1](C)([O-])[O:4]C
product: CC(=O)C[CH2:3][O:4]C.C[C:1](=O)[O-:2]
bonds: broken C1–O4, O2–C3; formed C3–O4
barrier: 64.3 ± 0.5 kcal/mol
reaction energy: -21.0 ± 0.5 kcal/mol

reactant: CC(=O)CCO[C:1](C)([O-])[O:3][CH3:2]
product: CC(=O)CCO[C:1](C)=O.[CH2-:2][OH:3]
bonds: broken C1–O3, C2–H4; formed O3–H4
barrier: 77.7 ± 0.5 kcal/mol
reaction energy: 53.9 ± 0.4 kcal/mol

reactant: CCC(=O)C[C:2](=[CH2:1])[PH2:3]
product: CCC(=O)C[CH:2]1[CH2:1][PH:3]1
bonds: broken P3–H4; formed C1–P3, C2–H4
barrier: 54.2 ± 2.1 kcal/mol
reaction energy: -3.7 ± 0.6 kcal/mol

reactant: C[CH2:3]C(=O)C[C:2](P)=[CH2:1]
product: C[C@H:3]1C(=O)C[C@@:2]1(P)[CH3:1]
bonds: broken C3–H4; formed C1–H4, C2–C3
barrier: 62.2 ± 2.1 kcal/mol
reaction energy: 1.3 ± 0.6 kcal/mol

reactant: C=C(C[C:2](=O)[CH2:3]C)[PH2:1]
product: C=C1C[C:2](=O)[PH:1]1.C[CH3:3]
bonds: broken P1–H4, C2–C3; formed P1–C2, C3–H4
barrier: 86.0 ± 0.6 kcal/mol
reaction energy: 21.4 ± 0.6 kcal/mol

reactant: F[C@@H]1C[C@@H:1]2N=C1N[O:2]2
product: FC1C[CH:1]=N/C1=[NH+]\[O-:2]
bonds: broken C1–O2
barrier: 5.9 ± 2.1 kcal/mol
reaction energy: -73.3 ± 2.1 kcal/mol

reactant: F[C@@H]1C[C@@H:1]2[N:2]=C1[NH:3][O:4]2
product: FC1C[C:1](=[O:4])[NH:2]C1=[NH:3]
bonds: broken C1–H5, N3–O4; formed N2–H5
barrier: 8.4 ± 2.1 kcal/mol
reaction energy: -145.4 ± 2.1 kcal/mol

reactant: F[C@@H]1C[C@@H:1]2N=C1N[O:2]2
product: FC1C[CH:1]=N/C1=[NH+]/[O-:2]
bonds: broken C1–O2
barrier: 11.9 ± 2.2 kcal/mol
reaction energy: -78.0 ± 2.1 kcal/mol

reactant: CC/C(=C/[CH3:1])C(F)=[S:2]
product: CC/C(C=[CH2:1])=C(\F)[SH:2]
bonds: broken C1–H3; formed S2–H3
barrier: 32.0 ± 0.6 kcal/mol
reaction energy: 7.8 ± 0.6 kcal/mol

reactant: CC/C(C(F)=[S:2])=[CH:1]/C
product: CCC1=C(F)[S:2][CH:1]1C
bonds: formed C1–S2
barrier: 39.0 ± 0.6 kcal/mol
reaction energy: 7.1 ± 0.6 kcal/mol

reactant: CC/C(=C/[CH3:1])[C:2](=S)[F:3]
product: CCC(C=[CH2:1])=[C:2]=S.[FH:3]
bonds: broken C1–H4, C2–F3; formed F3–H4
barrier: 59.5 ± 0.6 kcal/mol
reaction energy: 19.2 ± 0.6 kcal/mol

reactant: C/C=[C:1](\C(F)=[S:4])[CH2:2][CH3:3]
product: CC=[C:1]=C(F)[SH:4].[CH2:2]=[CH2:3]
bonds: broken C1–C2, C3–H5; formed S4–H5
barrier: 69.7 ± 0.6 kcal/mol
reaction energy: 52.9 ± 0.6 kcal/mol

reactant: C[C@@H](O)[C@@H](N[CH2:1][Br:2])[C@H](O)CO
product: C[C@@H](O)[C@@H]([NH+]=[CH2:1])[C@H](O)CO.[Br-:2]
bonds: broken C1–Br2
barrier: 19.6 ± 0.8 kcal/mol
reaction energy: 7.2 ± 0.8 kcal/mol

reactant: C[C@@H:1]([OH:2])[C@@H:3](NCBr)[C@H](O)CO
product: C/[CH:1]=[C:3](\NCBr)C(O)CO.[OH2:2]
bonds: broken C1–O2, C3–H4; formed O2–H4
barrier: 70.5 ± 0.8 kcal/mol
reaction energy: 12.4 ± 0.8 kcal/mol

reactant: C[C@@H](O)[C@@H:1](NCBr)[C@@H:2](CO)[OH:3]
product: CC(O)/[C:1](NCBr)=[CH:2]\CO.[OH2:3]
bonds: broken C1–H4, C2–O3; formed O3–H4
barrier: 75.8 ± 0.8 kcal/mol
reaction energy: 9.4 ± 0.8 kcal/mol

reactant: C[C@@H](O)[C@H]([C@H](O)CO)[NH:1][CH2:2]Br
product: C[C@@H](O)[C@H]([C@H](O)CO)[NH2+:1][CH-:2]Br
bonds: broken C2–H3; formed N1–H3
barrier: 84.2 ± 0.8 kcal/mol
reaction energy: 50.9 ± 0.8 kcal/mol

reactant: C[C@@H](O)[C@@H:1](NCBr)[C@@H:2](CO)[OH:3]
product: CC(O)[CH2:1]NCBr.OC[CH:2]=[O:3]
bonds: broken C1–C2, O3–H4; formed C1–H4
barrier: 92.9 ± 0.8 kcal/mol
reaction energy: 13.4 ± 0.8 kcal/mol

reactant: CS[C:1](C)([SiH2:2]O)[N:3](S)[OH:4]
product: CS/[C:1](C)=[N:3]/S.O[SiH2:2][OH:4]
bonds: broken C1–Si2, N3–O4; formed Si2–O4
barrier: 30.3 ± 0.6 kcal/mol
reaction energy: -59.9 ± 0.6 kcal/mol

reactant: CSC(C)([SiH2]O)[N:1]([OH:2])[SH:3]
product: CSC(C)([SiH2]O)[N:1]=[S:3].[OH2:2]
bonds: broken N1–O2, S3–H4; formed O2–H4
barrier: 39.4 ± 0.6 kcal/mol
reaction energy: -11.3 ± 2.1 kcal/mol

reactant: CS[C:1](C)([SiH2:2]O)[N:3]([OH:4])[SH:5]
product: CS/[C:1](C)=[N+:3](/[SiH2:2]O)[O-:4].[SH2:5]
bonds: broken C1–Si2, N3–S5, O4–H6; formed Si2–N3, S5–H6
barrier: 43.7 ± 2.1 kcal/mol
reaction energy: -7.5 ± 0.7 kcal/mol

reactant: CSC(C)([SiH2]O)[N:1]([OH:2])[SH:3]
product: CSC(C)([SiH2]O)[N:1]=[O:2].[SH2:3]
bonds: broken N1–S3, O2–H4; formed S3–H4
barrier: 51.0 ± 2.1 kcal/mol
reaction energy: 12.6 ± 0.6 kcal/mol